Calculated reactions, lowest barriers found (electronic energies, gas phase; relative to separate molecules; machine-learned potential, ±0.8 kcal/mol)

C/C=C(/[C@@H](C)CCl)[C@@H](Cl)N=O
1. C[C@@H](CCl)/C(=C\Cl)[C@@H](C)N=O; Ea = 22.3 kcal/mol, reaction energy -1.1 kcal/mol  ([1,3] shift of a group)
2. C/C=C1\C(Cl)[NH+]([O-])C1(C)CCl; Ea = 42.4 kcal/mol, reaction energy 12.8 kcal/mol
3. C/C=C(\C(Cl)=[NH+]/[O-])C(C)CCl; Ea = 51.0 kcal/mol, reaction energy -6.7 kcal/mol  ([1,2] hydrogen shift)
4. C/C=C(\C(Cl)=N/O)C(C)CCl; Ea = 62.7 kcal/mol, reaction energy -18.2 kcal/mol  ([1,3] hydrogen shift)
5. C/C=C(/C[C@@H](C)Cl)[C@@H](Cl)N=O; Ea = 70.2 kcal/mol, reaction energy -1.3 kcal/mol

* * *

NC(=O)/N=C\F.NC1=CNS1
1. NC1=CN(C(F)/N=C(/N)O)S1; Ea = 3.4 kcal/mol, reaction energy -14.7 kcal/mol  (addition)
2. N=C1SN[C@@H]1[C@@](N)(O)/N=C\F; Ea = 25.6 kcal/mol, reaction energy -6.9 kcal/mol  (addition)